Substituent effects on [R]C[C]OC ([1,2] hydrogen shift), calculated (electronic energies, gas phase; lowest routes found)

R = fluoro: CO[C]CF → CO/C=C\F

| R | barrier (kJ/mol) | reaction energy (kJ/mol) |
|---|---|---|
| hydroxy | 66 ± 1 | -224 ± 1 |
| phenoxy | 82 ± 2 | -196 ± 2 |
| fluoro | 84 ± 1 | -189 ± 1 |
| methylthio | 91 ± 2 | -198 ± 2 |
| propynyl | 95 ± 1 | -216 ± 1 |
| phenyl | 105 ± 2 | -216 ± 2 |
| 4-methoxyphenyl | 105 ± 2 | -216 ± 2 |
| 4-pyridyl | 110 ± 3 | -217 ± 3 |
| carboxy | 120 ± 1 | -208 ± 1 |